Easiest reactions found, calculated (electronic energies, gas phase; products apart; from a machine-learned potential)

**CO[C@@H]1C[C@H]1[C@@](C)(F)OC**
→ C=C(OC)[C@@H]1C[C@H]1OC.F: Ea = 48 ± 1 kcal/mol; energy change +19 ± 1 kcal/mol
→ CO/C(C)=C1\CC1OC.F: Ea = 54 ± 1 kcal/mol; energy change +29 ± 1 kcal/mol
→ COC/C=C/C(C)(F)OC: Ea = 69 ± 1 kcal/mol; energy change -5 ± 1 kcal/mol
→ CO/C=C/CC(C)(F)OC: Ea = 73 ± 2 kcal/mol; energy change -9 ± 1 kcal/mol
→ C=C(CC(C)(F)OC)OC: Ea = 78 ± 2 kcal/mol; energy change -13 ± 1 kcal/mol
→ CO/C=C(/C)C(C)(F)OC: Ea = 79 ± 1 kcal/mol; energy change -8 ± 1 kcal/mol


**CC1=[O+][BH-](c2ccco2)CC1**
→ CC1CCB(c2ccco2)O1: Ea = 32 ± 1 kcal/mol; energy change -34 ± 1 kcal/mol
→ CC1=[O+][BH-](C=C=CC=O)CC1: Ea = 80 ± 1 kcal/mol; energy change +26 ± 1 kcal/mol
→ CC1=[O+][BH-]2C(C1)C21C=CCO1: Ea = 82 ± 1 kcal/mol; energy change +36 ± 1 kcal/mol


**S=C1CCC(Cl)O1**
→ O=CCCC(=S)Cl: Ea = 50 ± 1 kcal/mol; energy change +12 ± 1 kcal/mol
→ Cl.S=C1CC=CO1: Ea = 52 ± 1 kcal/mol; energy change +19 ± 1 kcal/mol
→ SC1=CCC(Cl)O1: Ea = 64 ± 1 kcal/mol; energy change +13 ± 1 kcal/mol
→ S=C1CC(Cl)CO1: Ea = 77 ± 1 kcal/mol; energy change +3 ± 1 kcal/mol
→ O=C(Cl)CCC=S: Ea = 79 ± 1 kcal/mol; energy change +6 ± 1 kcal/mol
→ S=C1CC(CCl)O1: Ea = 89 ± 1 kcal/mol; energy change +17 ± 1 kcal/mol